Isomers by computed energy, kcal/mol (gas phase, no zero-point energy; best shapes found; ±0.6 kcal/mol)

isomer,energy
C=CC(=S)CCC(=N)CC,0
C=C1SN[C@]2(CC)CC[C@H]12,5
C=C(CC)N1CC=C(C)S1,7
C=CC(=C)S/N=C(/C)CC,10
C=C1CCN(C(=C)CC)S1,10
C=CC(=C)SNC(=C)CC,17
CCC12CCC=C(C1)SN2,18
C=C(CC)NSC1=CCC1,26

isomer,energy
C=C/C=C(\C)C(=C)C,0
C/C=C1/CC(C)=C1C,7
CC#CC(C)=C(C)C,11
C=C(C)C(C)=C=CC,12
C=CC1=C(C)C1(C)C,30

isomer,energy
C=C(CC(C)C=O)P(C)C,0
C=C(CO/C=C/C)P(C)C,17
C=C1C[OH+][CH-]C(C)CP1C,86

isomer,energy
CC1=NCCC(C)C1,0
C=C1CC(C)CCN1,5
C=C(C)NC/C=C\C,26

isomer,energy
C=C(CO/C=C\C(C)=O)C(C)=O,0
C=C(C[C@H](C=O)[C@@H]1CO1)C(C)=O,13
C=C(CO/C=C\C1CO1)C(C)=O,31
C=C1COC[C@H]([C@H]2CO2)OC1=C,38
C=[O+][CH-]/C=C\OCC(=C)C(C)=O,68

isomer,energy
CC1CCCCP1O,0
CCCCC(C)P=O,19
CCCCCCP=O,20

isomer,energy
C#CC(=C)CC(C#C)C=O,0
C#C/C=C\OCC(=C)C#C,13
C#C/C=C\OC1C(=C)C1=C,30

isomer,energy
C/C=C(O)\C(C)=C(/C)F,0
C=C/C(O)=C(/C)C(C)F,1
C/C=C(C)\C(O)=C/CF,4
C[C@H](F)[C@]1(C)CC=C1O,7

isomer,energy
CC(=O)/C(C)=C/C=O,0
C=C(CC=O)C(C)=O,2
CC(=O)C1C=COC1,4
C/C(O)=C1/C=COC1,11
C=C(O)C1C=COC1,15

isomer,energy
CN[C@@H](Cl)[C@]1(C)CCP1,0
CN[C@@H](Cl)[C@@]1(C)P[C@@H]1C,1
C=C[C@](C)(P)[C@H](Cl)NC,9